Calculated reactions, lowest barriers found (gas phase, electronic energies; reactants and products apart; closed-shell steps only; machine-learned potential)

**C[C@@H]1O[C@@H]1CN(C)C**

| product | reaction energy (kcal/mol) | barrier (kcal/mol) | kind |
|---|---|---|---|
| C=CC(O)CN(C)C | -10.4 ± 0.6 | 62.6 ± 0.6 |  |
| CC(=O)CCN(C)C | -25.4 ± 0.6 | 64.3 ± 2.1 |  |
| CCC(=O)CN(C)C | -24.7 ± 0.6 | 64.7 ± 2.1 |  |
| C=COC(C)N(C)C | -7.2 ± 0.6 | 73.1 ± 0.6 |  |


**CC(Cl)C(C)(C)P(C)C**

| product | reaction energy (kcal/mol) | barrier (kcal/mol) | kind |
|---|---|---|---|
| C=CC(C)(C)P(C)C.Cl | 18.5 ± 0.6 | 53.3 ± 0.6 | loss of hydrogen chloride |


**CCC(N)C#N**

| product | reaction energy (kcal/mol) | barrier (kcal/mol) | kind |
|---|---|---|---|
| CCC=N.[C-]#[NH+] | 39.0 ± 0.4 | 51.4 ± 0.4 |  |
| C=C.N=C=CN | 57.1 ± 0.4 | 72.4 ± 0.4 | loss of ethylene |
| C/C=C/C#N.N | 12.5 ± 0.4 | 77.0 ± 0.4 | loss of ammonia |
| CCC(=N)C=N | 10.5 ± 0.4 | 81.5 ± 2.0 |  |


**C#C[C@@H]1[C@H]2C[C@@H]12.C=CN(C)C=C**

| product | reaction energy (kcal/mol) | barrier (kcal/mol) | kind |
|---|---|---|---|
| C=CN(C)[C@@H](C)C=C=C1[C@H]2C[C@@H]12 | -14.9 ± 0.8 | 39.2 ± 0.8 | addition |
| C=CN(C)[C@@H]1CC=C=C[C@H]2C[C@@H]12 | -42.9 ± 0.8 | 41.8 ± 0.9 |  |